Computed activation energies (gas phase, electronic energies; relative to separate molecules; closed-shell steps only; ±0.8 kcal/mol)

C=CC(O)N(SC(CC)=[CH2:2])[OH:1]>>C=CC(O)N(/[S+]=C(/CC)[CH3:2])[O-:1]
broken O1–H3; formed C2–H3
activation energy 35.3 kcal/mol

C=C[CH:1](O)[N:2](O)[S:3]C(CC)=[CH2:4]>>C=C/[C:1](O)=[N:2]/O.CCC(=[S:3])[CH3:4]
broken C1–H5, N2–S3; formed C4–H5
activation energy 39.5 kcal/mol

C=C[CH:1](O)[N:2](SC(=C)CC)[OH:3]>>C=C/[C:1](O)=[N:2]/SC(=C)CC.[OH2:3]
broken C1–H4, N2–O3; formed O3–H4
activation energy 46.9 kcal/mol

C=C(CC)SN(O)C([CH:2]=[CH2:1])[OH:3]>>C=C(CC)SN(O)[C@H]1[C@H:2]([CH3:1])[O:3]1
broken O3–H4; formed C1–H4, C2–O3
activation energy 75.4 kcal/mol

C=C(O)[C:3]#[CH:2].ClCCCN[OH:1]>>C=C(O)/[CH:3]=[CH:2]/[O:1]NCCCCl
broken O1–H4; formed O1–C2, H4–C3
activation energy 48.2 kcal/mol